Computed reactions, easiest found (gas phase, electronic energies; products apart; from a machine-learned potential)

{
 "reactant": "CC1=C(F)OC(CO)C1",
 "reactions_kcal_mol": [
  {
   "product": "C[C@]1(C(=O)F)C[C@@H]1CO",
   "barrier": 50.1,
   "reaction_energy": -8.1,
   "error": 2.1,
   "type": "[1,3] shift of a group"
  },
  {
   "product": "C[C@H]1C[C@@H]2CO[C@@]1(F)O2",
   "barrier": 52.8,
   "reaction_energy": -12.8,
   "error": 0.6
  },
  {
   "product": "C/C(CCC=O)=C(/O)F",
   "barrier": 66.1,
   "reaction_energy": -5.8,
   "error": 0.7
  },
  {
   "product": "C[C@]12C[C@H](CO1)O[C@H]2F",
   "barrier": 75.8,
   "reaction_energy": -9.6,
   "error": 0.6
  }
 ]
}


{
 "reactant": "CC1=CCC(C)N(C)O1",
 "reactions_kcal_mol": [
  {
   "product": "C/C=N/C.C=CC(C)=O",
   "barrier": 27.6,
   "reaction_energy": -9.7,
   "error": 0.6,
   "type": "retro-[4+2] cycloaddition"
  },
  {
   "product": "CC(=O)[C@H]1C[C@H](C)N1C",
   "barrier": 34.7,
   "reaction_energy": -20.3,
   "error": 2.1,
   "type": "[1,3] shift of a group"
  }
 ]
}


{
 "reactant": "C=C(C(=N)N)/C(F)=C/C",
 "reactions_kcal_mol": [
  {
   "product": "CC1CC(C(=N)N)=C1F",
   "barrier": 44.2,
   "reaction_energy": 6.8,
   "error": 0.6,
   "type": "ring closure (ring of 4)"
  },
  {
   "product": "C=C(C#N)/C(F)=C/C.N",
   "barrier": 63.2,
   "reaction_energy": 9.2,
   "error": 0.6,
   "type": "loss of ammonia"
  },
  {
   "product": "C/C=C(\\F)C1(C)NC1=N",
   "barrier": 66.3,
   "reaction_energy": 28.8,
   "error": 0.6
  },
  {
   "product": "C=C/C(F)=C(\\C)C(=N)N",
   "barrier": 78.9,
   "reaction_energy": 0.8,
   "error": 0.6,
   "type": "[1,5] hydrogen shift"
  },
  {
   "product": "C=C/C(F)=C(/C)C(=N)N",
   "barrier": 82.3,
   "reaction_energy": 1.9,
   "error": 0.6,
   "type": "[1,5] hydrogen shift"
  },
  {
   "product": "C=C1C(=N)N[C@H](C)[C@H]1F",
   "barrier": 83.1,
   "reaction_energy": -9.4,
   "error": 2.1
  },
  {
   "product": "C=C/C(F)=C/C.N=C=N",
   "barrier": 87.9,
   "reaction_energy": 22.2,
   "error": 0.7
  }
 ]
}


{
 "reactant": "NC(Cl)CCl",
 "reactions_kcal_mol": [
  {
   "product": "Cl.N=CCCl",
   "barrier": 27.4,
   "reaction_energy": 18.7,
   "error": 0.4,
   "type": "loss of hydrogen chloride"
  },
  {
   "product": "Cl.N/C=C\\Cl",
   "barrier": 33.5,
   "reaction_energy": 17.3,
   "error": 0.4,
   "type": "loss of hydrogen chloride"
  },
  {
   "product": "CC(=N)Cl.Cl",
   "barrier": 64.2,
   "reaction_energy": 8.8,
   "error": 0.4,
   "type": "loss of hydrogen chloride"
  },
  {
   "product": "C=C(N)Cl.Cl",
   "barrier": 69.6,
   "reaction_energy": 18.3,
   "error": 0.3,
   "type": "loss of hydrogen chloride"
  },
  {
   "product": "NCC(Cl)Cl",
   "barrier": 70.6,
   "reaction_energy": 5.8,
   "error": 0.4
  }
 ]
}


{
 "reactant": "COC(=O)[C@H]1[C@H]2CCC[C@H]21",
 "reactions_kcal_mol": [
  {
   "product": "CO/C(O)=C/C1C=CCC1",
   "barrier": 46.1,
   "reaction_energy": 20.0,
   "error": 0.4
  }
 ]
}


{
 "reactant": "CNC1(S)COCO1",
 "reactions_kcal_mol": [
  {
   "product": "C[NH2+]C1([S-])COCO1",
   "barrier": 28.6,
   "reaction_energy": 14.6,
   "error": 0.6,
   "type": "[1,3] hydrogen shift"
  },
  {
   "product": "C/N=C1/COCO1.S",
   "barrier": 31.4,
   "reaction_energy": 8.2,
   "error": 0.6,
   "type": "loss of hydrogen sulfide"
  },
  {
   "product": "CNC(=S)COCO",
   "barrier": 31.5,
   "reaction_energy": -12.3,
   "error": 0.6
  },
  {
   "product": "C/N=C(\\S)COCO",
   "barrier": 39.9,
   "reaction_energy": 1.2,
   "error": 0.6
  },
  {
   "product": "CNC(=S)OCOC",
   "barrier": 75.4,
   "reaction_energy": -9.0,
   "error": 0.6
  }
 ]
}


{
 "reactant": "C[C@]1(S)[C@H](N)[C@H]2CCN1SS2",
 "reactions_kcal_mol": [
  {
   "product": "CC1([S-])C(N)C2CC[NH+]1SS2",
   "barrier": 36.8,
   "reaction_energy": 23.3,
   "error": 0.8,
   "type": "[1,3] hydrogen shift"
  },
  {
   "product": "C[C@@]1(S)N=CC[C@@H](SS)[C@H]1N",
   "barrier": 50.2,
   "reaction_energy": -3.3,
   "error": 2.1
  },
  {
   "product": "CC(=S)N1CCC(CN)SS1",
   "barrier": 69.5,
   "reaction_energy": -5.2,
   "error": 0.8
  },
  {
   "product": "C=CC1S[SH]=NC(C)(S)C1N",
   "barrier": 75.9,
   "reaction_energy": 49.8,
   "error": 0.8
  },
  {
   "product": "CC1([S-])C(N)C2CCN1[SH+]S2",
   "barrier": 94.4,
   "reaction_energy": 53.1,
   "error": 0.8
  }
 ]
}


{
 "reactant": "F[SiH2]OC1OCCCO1",
 "reactions_kcal_mol": [
  {
   "product": "O=COCCCO[SiH2]F",
   "barrier": 23.1,
   "reaction_energy": -5.0,
   "error": 0.6
  },
  {
   "product": "C1COCOC1.O=[SiH]F",
   "barrier": 50.2,
   "reaction_energy": 36.8,
   "error": 0.6
  },
  {
   "product": "F[Si@H]1O[C@@H]2OCC[C@H]1O2.[H][H]",
   "barrier": 75.2,
   "reaction_energy": 22.0,
   "error": 0.6,
   "type": "loss of hydrogen"
  },
  {
   "product": "C=CCOC(O)O[SiH2]F",
   "barrier": 81.5,
   "reaction_energy": 12.4,
   "error": 0.6
  },
  {
   "product": "C[C@H]1CO[C@@H](O[SiH2]F)O1",
   "barrier": 92.5,
   "reaction_energy": -1.0,
   "error": 0.6
  }
 ]
}